Computed reactions and their energies (gas phase, electronic energies; products apart; from a machine-learned potential, ±0.03 eV)

Reactions of C#CC(N)(CC)ON=C
* CCC(N)=C=CCN=O, reaction energy 0.29 eV  ([3,3] sigmatropic shift)
* C#CC(=N)CC.C=NO, reaction energy 0.59 eV
* C#CC(=N)CC.CN=O, reaction energy 1.15 eV
* C#C/C(N)=C/C.CN=O, reaction energy 1.22 eV
* C=C.C=C=C(N)ON=C, reaction energy 1.34 eV  (loss of ethylene)
* C#C.C=NOC(=N)CC, reaction energy 0.62 eV  (loss of acetylene)
* C=NOC12CCC[C-]1[NH2+]2, reaction energy 1.39 eV